[1,3] hydrogen shift, calculated reaction energy (electronic energies, gas phase; closed-shell steps only; machine-learned potential, ±2 kJ/mol)

(reaction energy; kJ/mol)
CCC1=NNCCN1O>>C/C=C1/NNCCN1O  70
CCCC(SC)C(C)=O>>CCC/C(SC)=C(\C)O  27
CC=C=CC(N)N>>CC=C=[C-]C(N)[NH3+]  234
CB/N=C(/C)C=N>>C=C(C=N)NBC  -37
C/C(O)=C\CNS>>CC(=O)CCNS  -45